Calculated reactions, lowest barriers found (electronic energies, gas phase; relative to separate molecules; products apart, ions in contact; closed-shell steps only)

C/C=C1/C=NNC1=O
→ C/C=C1/C=NN=C1O: barrier 57.5 ± 0.6 kcal/mol, ΔE +16.0 ± 0.6 kcal/mol
→ C/C=C1/C=[NH+]N=C1[O-]: barrier 68.9 ± 0.6 kcal/mol, ΔE +20.5 ± 0.6 kcal/mol
→ C=Cc1c[nH][nH]c1=O: barrier 102.6 ± 0.6 kcal/mol, ΔE +7.3 ± 0.6 kcal/mol
→ CCC1=CN=NC1=O: barrier 105.6 ± 0.6 kcal/mol, ΔE +24.6 ± 0.6 kcal/mol


C=CC1=C(CSC)N(O)O1
→ C=CC(=O)/C(CSC)=N/O: barrier 8.5 ± 0.7 kcal/mol, ΔE -58.6 ± 0.7 kcal/mol
→ C=C1/C(=C\CSC)ON1O: barrier 41.0 ± 0.7 kcal/mol, ΔE -1.5 ± 0.7 kcal/mol
→ C/C=C1/ON(O)/C1=C/SC: barrier 45.8 ± 0.7 kcal/mol, ΔE -1.7 ± 0.7 kcal/mol


C=C1OSC1=C.CC1=C(N)P1
→ C=C1[S+]2OC12C.CC1=C(N)[P-]1: barrier 13.6 ± 0.8 kcal/mol, ΔE +8.8 ± 2.1 kcal/mol
→ C[C@@]12CC34O[S+]3[C-]4C[C@]1(N)P2: barrier 19.5 ± 0.8 kcal/mol, ΔE -50.0 ± 0.8 kcal/mol
→ C[C@@]12C[C-]3[S+]4OC34C[C@]1(N)P2: barrier 19.6 ± 0.8 kcal/mol, ΔE -50.3 ± 0.8 kcal/mol
→ CC1=PC1=N.C[C-]1[S+]2OC12C: barrier 28.3 ± 0.8 kcal/mol, ΔE -11.8 ± 0.8 kcal/mol


CNC(=C=C(C)O)CN
→ C[NH2+]C(=C=C(C)[O-])CN: barrier 29.4 ± 0.6 kcal/mol, ΔE +23.4 ± 0.6 kcal/mol
→ CC#C/C(CN)=N/C.O: barrier 48.9 ± 0.6 kcal/mol, ΔE +14.3 ± 0.6 kcal/mol
→ CC#C/C(=C/N)NC.O: barrier 56.1 ± 0.6 kcal/mol, ΔE +9.9 ± 0.6 kcal/mol
→ C=C(O)/[C-]=C(/CN)[NH2+]C: barrier 56.5 ± 0.7 kcal/mol, ΔE +46.6 ± 0.6 kcal/mol
→ C=N.CNC#CC(C)O: barrier 60.9 ± 0.6 kcal/mol, ΔE +33.7 ± 0.6 kcal/mol
→ C.C/N=C(/C#CO)CN: barrier 91.1 ± 0.6 kcal/mol, ΔE +32.3 ± 0.6 kcal/mol


C[C@@H]1NCB[C@@H](S)[C@]1(F)S
→ C[C@@H]1NCBS[C@@]1(F)CS: barrier 43.7 ± 0.7 kcal/mol, ΔE -24.3 ± 0.7 kcal/mol
→ C[C@@H]1NCB[C@@H](S)C1=S.F: barrier 44.1 ± 0.7 kcal/mol, ΔE +9.3 ± 0.7 kcal/mol


F/N=C(\Cl)SCl.OC=S
→ O=CSC(Cl)(NF)SCl: barrier 14.8 ± 0.6 kcal/mol, ΔE -10.5 ± 0.6 kcal/mol
→ OC(F)S/N=C(\Cl)SCl: barrier 45.4 ± 0.6 kcal/mol, ΔE -55.4 ± 0.6 kcal/mol


OC(F)N1COCC/C1=C/Br
→ F.O=CN1COCC/C1=C/Br: barrier 25.4 ± 0.8 kcal/mol, ΔE -2.0 ± 0.8 kcal/mol
→ BrCC1=NCOCC1.O=CF: barrier 31.3 ± 0.8 kcal/mol, ΔE -0.5 ± 0.8 kcal/mol
→ Br/C=C1/CCOCN1.O=CF: barrier 40.6 ± 0.8 kcal/mol, ΔE +5.2 ± 0.8 kcal/mol
→ OCN1/C(=C\Br)CCOC1F: barrier 79.6 ± 0.8 kcal/mol, ΔE 0.0 ± 0.8 kcal/mol
→ F[C@@H]1O[C@H](Br)[C@@H]2CCOCN12: barrier 81.7 ± 0.8 kcal/mol, ΔE -3.0 ± 0.8 kcal/mol
→ OC(F)N1COCCC=C1Br: barrier 92.5 ± 0.8 kcal/mol, ΔE -1.3 ± 0.8 kcal/mol


Br[C@@H]1[C@@H]2CN[C@H]12.CCCOC=O
→ CCCO[C@@H](O)N1C[C@H]2[C@@H](Br)[C@H]21: barrier 38.9 ± 0.8 kcal/mol, ΔE +0.2 ± 0.9 kcal/mol


CC[C@@]1(O)[C@H](N=O)N1CN
→ CCC(=O)N(/C=N\O)CN: barrier 4.7 ± 0.7 kcal/mol, ΔE -48.5 ± 0.8 kcal/mol
→ CC/C(O)=[N+](\C=N\[O-])CN: barrier 20.7 ± 0.7 kcal/mol, ΔE -3.2 ± 0.7 kcal/mol
→ CCC(O)(/C=[NH+]/[O-])/N=C/N: barrier 44.4 ± 2.2 kcal/mol, ΔE -29.2 ± 0.7 kcal/mol
→ CC/C(O)=N\C=N/OCN: barrier 56.1 ± 0.7 kcal/mol, ΔE -40.5 ± 0.7 kcal/mol
→ C=N.CC[C@]1(O)N[C@H]1N=O: barrier 60.5 ± 0.8 kcal/mol, ΔE +20.1 ± 0.7 kcal/mol
→ CCC1(O)/C(=N\O)N1CN: barrier 62.8 ± 0.8 kcal/mol, ΔE -6.6 ± 0.7 kcal/mol


C/C=N/C(N)F.C=CNSNC
→ C=CNSN(C)[C@@H](C)N[C@H](N)F: barrier 43.9 ± 0.8 kcal/mol, ΔE -18.5 ± 0.8 kcal/mol


CO[C@@](C)(N)O[C@H](C)CN
→ CC(O)CN.COC(C)=N: barrier 47.4 ± 0.7 kcal/mol, ΔE +4.7 ± 0.7 kcal/mol


CC1=C2PC12
→ CC#CC=P: barrier 21.3 ± 0.3 kcal/mol, ΔE -36.5 ± 0.3 kcal/mol
→ CC1=CC1=P: barrier 29.0 ± 0.4 kcal/mol, ΔE -22.2 ± 0.3 kcal/mol
→ CC1=CP=C1: barrier 37.7 ± 0.4 kcal/mol, ΔE -26.6 ± 0.3 kcal/mol
→ C[C@@H]1[C@@H]2C#P12: barrier 39.6 ± 0.5 kcal/mol, ΔE -4.4 ± 0.4 kcal/mol